Computed reactions and their energies (gas phase, electronic energies; relative to separate molecules; ±0.8 kcal/mol)

reaction, reaction energy (kcal/mol)
C/C=C(/C)N1C=CO1.CC1=NCC1F>>CC[C@@](C)(N1C=CO1)[C@@]1(C)N=C[C@@H]1F,-19.6
C/C(Cl)=C(/O)C/C=C1/CC1S>>C=C(C=S)CC/C(O)=C(\C)Cl,-23.4
C/C(Cl)=C(/O)C/C=C1/CC1S>>C/C(Cl)=C(/O)C/C=C\CC=S,-16.1
C/C(Cl)=C(/O)C/C=C1/CC1S>>C[C@@H](Cl)[C@@]1(O)C[C@H]1C1=C[C@@H]1S,21.2